Isomers, calculated energies in kcal/mol (gas phase, electronic energies; best shapes found; from a machine-learned potential)

O=C(O)/C([SiH3])=C(/Br)CO < OC1=C([SiH3])C(O)(Br)CO1 < O=C=C([SiH3])C(O)(Br)CO
0.0, 5.5 ± 0.7, 9.2 ± 0.6

CC1CSCC=C1C(F)=S < CC1(C)SCC=C1C(F)=S < CC1(C)SC=C/C1=C(/F)S < C=C(C)/C(=C\CS)C(F)=S < CC1(C)[S+]=CC/C1=C(/F)[S-]
0.0, 0.5 ± 0.7, 5.5 ± 0.7, 19.4 ± 0.7, 46.7 ± 2.1

FC1=COC(=S)C1CCl < O=C/C(F)=C(\C=S)CCl < FC1=CO[C@@H]2S[C@]12CCl < C=C(C=S)C(F)(Cl)C=O < O/C=C(/F)C(=C=S)CCl < O=C=C(F)/C(=C\S)CCl
0.0, 7.1 ± 0.7, 8.8 ± 0.7, 9.9 ± 0.7, 18.2 ± 0.7, 20.7 ± 0.7

C=C[C@@H]1CCNC[C@@H]1C < C=C[C@H]1[C@H](C)CN[C@@H]1C < C=C[C@@H]1[C@H](C)CN[C@H]1C < C=C/C(=C/C)C(C)CN < C=CC(C=C)C(C)CN
0.0, 0.3 ± 0.6, 1.9 ± 0.6, 12.2 ± 0.6, 16.0 ± 0.6